[R]C1NC(=O)C1OC (retro-[2+2] cycloaddition): calculated barriers for 5 substituents R (gas phase, electronic energies; products apart; closed-shell steps only; lowest routes found; machine-learned potential, ±0.7 kcal/mol)

R = dimethylphosphino: CO[C@H]1C(=O)N[C@@H]1P(C)C → CO/C=C/P(C)C.N=C=O

| R | barrier (kcal/mol) | reaction energy (kcal/mol) |
|---|---|---|
| dimethylphosphino | 44 | +2 |
| 2-thienyl | 45 | +5 |
| 4-pyridyl | 52 | +3 |
| methoxymethyl | 55 | +7 |
| H | 57 | +4 |